Computed reactions, easiest found (gas phase, no zero-point energy; reactants and products apart; from a machine-learned potential, ±3 kJ/mol)

# CP(C)C.CS(=O)(=O)Cl

| product | reaction energy (kJ/mol) | barrier (kJ/mol) |
|---|---|---|
| C=S(=O)([O-])[P+](C)(C)C.Cl | 111 | 125 |
| CP(C)CS(C)(=O)(O)Cl | 179 | 329 |